Lowest calculated barriers found (gas phase, electronic energies; reactants and products apart; closed-shell steps only)

{"reactant": "N#CNO.OC1C=C1CBr", "reactions_kcal_mol": [{"product": "ON=C=N[C@@]1(CBr)C[C@H]1O", "barrier": 25.6, "reaction_energy": -35.1, "error": 0.7, "type": "addition"}, {"product": "N=C(NO)OC1C=C1CBr", "barrier": 46.4, "reaction_energy": -26.5, "error": 0.7, "type": "addition"}]}

---

{"reactant": "CC1=C(P)C(CO)O1", "reactions_kcal_mol": [{"product": "CC(=O)/C(P)=C\\CO", "barrier": 27.4, "reaction_energy": -19.4, "error": 0.6, "type": "ring opening"}, {"product": "C[C@@]12OC[C@@H](O1)[C@H]2P", "barrier": 53.9, "reaction_energy": -1.8, "error": 0.6}, {"product": "C=O.CC1OC=C1P", "barrier": 58.2, "reaction_energy": 26.9, "error": 0.6, "type": "loss of formaldehyde"}, {"product": "CC#CP.O=CCO", "barrier": 69.6, "reaction_energy": 16.8, "error": 0.6, "type": "retro-[2+2] cycloaddition"}, {"product": "CC(=C=P)OCCO", "barrier": 76.3, "reaction_energy": 6.7, "error": 2.1}]}

---

{"reactant": "C#CC(F)CCC", "reactions_kcal_mol": [{"product": "C=C=CF.C=CC", "barrier": 59.2, "reaction_energy": 27.8, "error": 0.5, "type": "loss of propene"}, {"product": "CCCC=C=CF", "barrier": 65.7, "reaction_energy": 2.2, "error": 0.5, "type": "[1,3] shift of a group"}, {"product": "CCCC1C=C1F", "barrier": 77.8, "reaction_energy": 24.1, "error": 0.6}, {"product": "C=C1CCCC1F", "barrier": 79.4, "reaction_energy": -30.9, "error": 2.1}]}

---

{"reactant": "CC(F)C(F)(F)F", "reactions_kcal_mol": [{"product": "C=CC(F)(F)F.F", "barrier": 67.9, "reaction_energy": 15.2, "error": 0.5, "type": "loss of hydrogen fluoride"}, {"product": "CC(F)=C(F)F.F", "barrier": 83.1, "reaction_energy": 34.7, "error": 0.5, "type": "loss of hydrogen fluoride"}, {"product": "FCCC(F)(F)F", "barrier": 100.6, "reaction_energy": 0.5, "error": 0.5}, {"product": "F.FC1CC1(F)F", "barrier": 103.0, "reaction_energy": 45.0, "error": 0.5, "type": "loss of hydrogen fluoride"}, {"product": "CC(F)(F)C(F)F", "barrier": 113.6, "reaction_energy": 3.4, "error": 0.5}]}

---

{"reactant": "C=NO/C(=C\\NS)N=C=S", "reactions_kcal_mol": [{"product": "C#N.O=C(CNS)N=C=S", "barrier": 13.3, "reaction_energy": -39.6, "error": 0.7, "type": "loss of hydrogen cyanide"}, {"product": "C=NC(NS)C(=O)N=C=S", "barrier": 15.6, "reaction_energy": -41.8, "error": 2.1, "type": "[1,3] shift of a group"}]}

---

{"reactant": "Cc1ccc(CC(=O)O/N=C/CCO)cc1", "reactions_kcal_mol": [{"product": "C/C=N/OC(=O)Cc1ccc(C)cc1.C=O", "barrier": 95.5, "reaction_energy": 18.6, "error": 1.1, "type": "loss of formaldehyde"}]}